Loss of hydrogen fluoride, calculated (electronic energies, gas phase; products apart; closed-shell steps only)

(barrier, reaction energy; kJ/mol)
- C=C(CSP)/C(N)=C/CF → C=CC(=N)C(=C)CSP.F: 119 ± 3, 42 ± 3
- CC1(F)CNC(S)=N1 → Cc1c[nH]c(S)n1.F: 173 ± 2, -1 ± 2
- FOC1COC=C1Br → F.O=C1COC=C1Br: 175 ± 9, -341 ± 2
- C=C[C@]1(C)O[C@]1(O)F → C=CC1(C)OC1=O.F: 177 ± 2, 31 ± 2
- C[C@H]1CC[C@H]1[C@@](C)(F)S → CC(=S)[C@@H]1CC[C@@H]1C.F: 182 ± 3, 44 ± 3
- CC(C)(Cl)C(N)F → CC(C)(Cl)C=N.F: 187 ± 2, 71 ± 2
- C[C@H]([C@@H](N)F)[C@@H](Br)N=S → C[C@H](C=N)[C@@H](Br)N=S.F: 195 ± 9, 77 ± 9
- CC1=C(F)C(F)OPN1 → CC1=NPOC=C1F.F: 208 ± 3, 82 ± 3
- CC1(F)BNCC1 → C=C1BNCC1.F: 215 ± 2, 51 ± 2
- O=CCC(O)F → F.O=C/C=C/O: 230 ± 2, 61 ± 2
- CC[C@H](F)[C@H](N)COC → C/C=C/C(N)COC.F: 268 ± 3, 68 ± 3
- COCC(N)CF → C=C(N)COC.F: 272 ± 2, 30 ± 2
- C[C@]1(F)C[C@]1(F)[SiH3] → CC1=CC1(F)[SiH3].F: 300 ± 2, 100 ± 2
- O=CCC(O)C(F)F → F.O=CC/C(O)=C\F: 306 ± 2, 88 ± 2
- C[C@]1(F)C[C@]1(F)[SiH3] → CC1(F)CC1=[SiH2].F: 324 ± 2, 122 ± 2
- C=C(CSP)/C(N)=C/CF → C=C=C(N)C(=C)CSP.F: 333 ± 3, 106 ± 3
- C=C1CC(F)(C=O)C1 → C=C1CC(=C=O)C1.F: 343 ± 2, 74 ± 2
- CC/C(F)=C(/C/N=C\S)OC → CC=C=C(C/N=C\S)OC.F: 346 ± 3, 113 ± 3